Lowest calculated barriers found (electronic energies, gas phase; reactants and products apart; closed-shell steps only; ±0.8 kcal/mol)

CBC.CS(=O)(=O)CS(=O)(=O)Cl

| product | barrier (kcal/mol) | reaction energy (kcal/mol) | kind |
|---|---|---|---|
| CB(C)O[SH](=O)(Cl)CS(C)(=O)=O | 23.1 | -8.1 | addition |
| C[B-]1(C)[O+]=S1(O)(Cl)CS(C)(=O)=O | 70.7 | 23.2 |  |

* * *

CBC.CS(=O)CS(=O)(=O)Cl

| product | barrier (kcal/mol) | reaction energy (kcal/mol) | kind |
|---|---|---|---|
| CBCS(=O)(O)(Cl)CS(C)=O | 79.3 | 24.1 | addition |

* * *

CBC.O=S(=O)(Cl)CCCO

| product | barrier (kcal/mol) | reaction energy (kcal/mol) | kind |
|---|---|---|---|
| CB(C)OS(=O)CCCO.Cl | 24.0 | -39.1 |  |
| C[B-]1(C)OS1(=[OH+])(Cl)CCCO | 63.0 | 22.4 |  |
| C[BH-](C)O[S+](O)CCC=O.Cl | 89.7 | 3.5 |  |

* * *

CBC.CS(=O)(=O)Cl

| product | barrier (kcal/mol) | reaction energy (kcal/mol) | kind |
|---|---|---|---|
| CB(C)OS(C)=O.Cl | 21.9 | -40.8 |  |
| CB(C)CS(=O)(=O)Cl.[H][H] | 30.9 | -1.1 |  |
| CB(C)Cl.C[SH](=O)=O | 35.2 | -28.0 |  |
| C.CBCS(=O)(=O)Cl | 36.0 | -4.4 |  |

* * *

C#CCCS(=O)(=O)Cl.CBC

| product | barrier (kcal/mol) | reaction energy (kcal/mol) | kind |
|---|---|---|---|
| C#CCCS(=O)OB(C)C.Cl | 22.1 | -40.5 |  |
| C#CCCS(=O)Cl.CB(C)O | 50.4 | -44.1 |  |
| CB(C)/C=C\CCS(=O)(=O)Cl | 50.7 | -47.2 | addition |

* * *

CBC.O=S(=O)(Cl)Cc1ccc(F)cc1

| product | barrier (kcal/mol) | reaction energy (kcal/mol) | kind |
|---|---|---|---|
| CB(C)C1C=C(CS(=O)(=O)Cl)CC=C1F | 41.2 | -3.2 | addition |
| CB(C)[C@]1(CS(=O)(=O)Cl)C=C[C@@H](F)C=C1 | 41.8 | 1.7 | addition |
| CB(C)[C@]1(F)C=C[C@@H](CS(=O)(=O)Cl)C=C1 | 45.4 | 3.9 | addition |

* * *

CBC.O=S(=O)(Cl)CC1CO1

| product | barrier (kcal/mol) | reaction energy (kcal/mol) | kind |
|---|---|---|---|
| CB(C)OS(=O)CC1CO1.Cl | 21.6 | -41.3 |  |
| CBOC(CC)CS(=O)(=O)Cl | 46.6 | -70.4 |  |

* * *

CCO.CP(C)CS(=O)(=O)Cl

| product | barrier (kcal/mol) | reaction energy (kcal/mol) | kind |
|---|---|---|---|
| CCOS(=O)(=O)CP(C)C.Cl | 37.6 | -9.9 |  |
| CCOS(=O)(O)(Cl)CP(C)C | 41.3 | 31.9 | addition |